Computed reactant, transition state and product (electronic energies, gas phase; machine-learned potential, ±0.7 kcal/mol)

N=C(CC1CCC1)OCBr → N#CCC1CCC1.OCBr

22
reactant, positions in Å
C -1.510 -1.949 2.338
O -1.364 -2.315 1.015
C -0.990 -1.363 0.077
N -1.195 -1.593 -1.145
C -0.299 -0.127 0.568
Br -3.151 -0.917 2.653
C 0.147 0.781 -0.555
C 1.340 0.368 -1.441
C 1.776 1.850 -1.453
C 0.931 2.057 -0.177
H -0.705 -1.328 2.714
H -1.624 -2.857 2.915
H -1.679 -2.481 -1.257
H 0.571 -0.423 1.164
H -0.973 0.414 1.238
H -0.705 1.032 -1.188
H 1.118 -0.121 -2.384
H 2.045 -0.244 -0.874
H 2.839 2.073 -1.401
H 1.343 2.377 -2.300
H 1.531 1.890 0.719
H 0.376 2.986 -0.066

22
transition state, 55.1 kcal/mol above the reactant
C -1.394 -3.081 1.866
O -1.831 -2.456 0.753
C -0.710 -1.218 -0.372
N -0.656 -2.035 -1.237
C -0.552 0.070 0.294
Br -1.313 -1.817 3.420
C 0.094 1.050 -0.679
C 1.594 0.915 -1.008
C 1.654 2.457 -1.065
C 0.378 2.487 -0.194
H -0.368 -3.450 1.813
H -2.075 -3.855 2.218
H -1.285 -2.749 -0.542
H 0.046 -0.071 1.195
H -1.543 0.397 0.612
H -0.484 1.082 -1.603
H 1.878 0.344 -1.888
H 2.141 0.539 -0.142
H 2.545 2.948 -0.682
H 1.449 2.819 -2.071
H 0.630 2.495 0.867
H -0.373 3.247 -0.394

22
product, -4.3 kcal/mol relative to the reactant
C -1.959 -3.691 1.591
O -2.686 -3.655 0.443
C -0.553 -0.976 -0.342
N -0.745 -1.983 -0.878
C -0.323 0.310 0.309
Br -2.080 -1.993 2.650
C 0.323 1.316 -0.629
C 1.797 1.117 -1.043
C 1.979 2.648 -0.931
C 0.718 2.686 -0.039
H -0.891 -3.803 1.439
H -2.367 -4.433 2.264
H -2.171 -3.176 -0.222
H 0.307 0.138 1.184
H -1.287 0.668 0.672
H -0.300 1.453 -1.514
H 1.997 0.639 -2.000
H 2.351 0.596 -0.261
H 2.909 3.015 -0.506
H 1.804 3.138 -1.886
H 0.981 2.591 1.016
H 0.021 3.511 -0.161

Bond lengths, start to saddle to product (Å; atoms in order): O2–C3 1.39, 2.01, 3.51; N4–H13 1.02, 1.18, 1.97; O2–H13 2.30, 1.43, 0.97


CCC(CN)C(=O)S → CCC(CN)C(O)=S ([1,3] hydrogen shift)

19
reactant, positions in Å
C 1.983 0.489 -0.504
C 1.062 0.843 0.657
C -0.334 0.207 0.571
C -0.309 -1.309 0.701
N -1.666 -1.832 0.832
C -1.024 0.611 -0.718
O -1.342 -0.155 -1.592
S -1.326 2.372 -0.852
H 2.158 -0.583 -0.566
H 1.561 0.814 -1.455
H 2.948 0.977 -0.384
H 1.508 0.524 1.601
H 0.956 1.927 0.717
H -0.947 0.601 1.386
H 0.240 -1.739 -0.142
H 0.239 -1.552 1.613
H -2.115 -1.825 -0.076
H -1.637 -2.796 1.133
H -1.908 2.260 -2.051

19
transition state, 31.2 kcal/mol above the reactant
C 2.004 0.522 -0.442
C 1.092 0.834 0.738
C -0.324 0.246 0.614
C -0.345 -1.277 0.599
N -1.715 -1.770 0.729
C -1.004 0.819 -0.591
O -1.410 0.098 -1.557
S -1.325 2.455 -0.916
H 2.173 -0.549 -0.549
H 1.578 0.891 -1.376
H 2.972 0.999 -0.308
H 1.528 0.446 1.660
H 1.007 1.914 0.856
H -0.908 0.579 1.475
H 0.163 -1.643 -0.298
H 0.223 -1.620 1.464
H -2.197 -1.660 -0.153
H -1.710 -2.758 0.938
H -1.756 1.307 -2.009

19
product, 3.9 kcal/mol relative to the reactant
C 1.982 0.459 -0.553
C 1.163 0.803 0.685
C -0.301 0.328 0.645
C -0.419 -1.191 0.677
N -1.818 -1.598 0.799
C -0.994 0.953 -0.538
O -1.131 0.105 -1.569
S -1.489 2.501 -0.621
H 2.029 -0.615 -0.723
H 1.560 0.921 -1.445
H 3.002 0.823 -0.444
H 1.624 0.361 1.571
H 1.159 1.883 0.830
H -0.805 0.722 1.527
H 0.084 -1.624 -0.191
H 0.109 -1.535 1.567
H -2.286 -1.485 -0.090
H -1.876 -2.580 1.029
H -1.548 0.607 -2.284

Changing bonds at start, saddle and product (Å; atoms numbered as listed): S8–H19 1.34, 1.64, 2.52; O7–H19 2.52, 1.34, 0.97


CS(=O)(=O)COC(=N)CCN → CS(=O)([O-])=COC(=[NH2+])CCN ([1,4] hydrogen shift)

23
reactant, positions in Å
C -2.114 -0.179 0.683
O -1.024 0.598 1.092
C -0.047 0.802 0.168
N -0.160 0.353 -1.008
C 1.079 1.592 0.775
S -1.756 -1.962 0.725
C -1.671 -2.476 -0.959
O -2.922 -2.570 1.302
O -0.467 -2.140 1.326
C 2.443 1.262 0.188
N 2.524 1.665 -1.218
H -2.895 -0.048 1.426
H -2.458 0.079 -0.318
H 0.657 0.639 -1.545
H 0.864 2.658 0.648
H 1.083 1.398 1.846
H -2.636 -2.297 -1.427
H -1.461 -3.543 -0.920
H -0.879 -1.921 -1.449
H 3.209 1.730 0.813
H 2.597 0.185 0.236
H 2.517 2.674 -1.296
H 3.393 1.347 -1.625

23
transition state, 37.7 kcal/mol above the reactant
C -2.033 -0.207 0.159
O -1.111 0.580 0.995
C -0.105 1.027 0.281
N -0.152 0.855 -0.993
C 1.018 1.660 1.024
S -1.604 -1.879 0.491
C -2.105 -2.684 -1.004
O -2.360 -2.489 1.553
O -0.159 -1.933 0.550
C 2.367 1.136 0.536
N 2.624 1.582 -0.836
H -3.031 -0.001 0.533
H -1.128 0.297 -1.117
H 0.647 1.139 -1.544
H 0.967 2.743 0.892
H 0.879 1.442 2.080
H -3.160 -2.487 -1.173
H -1.942 -3.747 -0.844
H -1.502 -2.315 -1.826
H 3.139 1.453 1.242
H 2.341 0.047 0.541
H 2.895 2.557 -0.843
H 3.397 1.065 -1.233

23
product, 36.2 kcal/mol relative to the reactant
C -2.085 -0.190 0.013
O -1.156 0.619 0.860
C -0.120 1.048 0.230
N -0.017 0.946 -1.060
C 0.965 1.654 1.056
S -1.555 -1.829 0.339
C -2.285 -2.709 -1.011
O -2.078 -2.436 1.540
O -0.114 -1.842 0.163
C 2.332 1.079 0.687
N 2.727 1.535 -0.651
H -3.054 -0.047 0.488
H -0.808 0.437 -1.473
H 0.870 1.190 -1.487
H 0.963 2.736 0.912
H 0.730 1.450 2.098
H -3.359 -2.541 -0.992
H -2.069 -3.761 -0.837
H -1.855 -2.365 -1.946
H 3.047 1.361 1.462
H 2.265 -0.008 0.671
H 3.011 2.506 -0.620
H 3.525 1.009 -0.979

Changing bonds at start, saddle and product (Å; atoms numbered as listed): C1–H13 1.09, 1.64, 2.06; N4–H13 2.42, 1.13, 1.03